Computed activation energies (electronic energies, gas phase; machine-learned potential)

# C=C1COC1(Br)C(N)=O

| product | barrier (eV) |
|---|---|
| C=C(CBr)C(=O)C(N)=O | 2.03 ± 0.03 |
| C=C1COC1(Br)C(=N)O | 2.21 ± 0.03 |
| C=C1COC(N)(Br)C1=O | 2.59 ± 0.03 |
| CC1=C(Br)OC1.N=C=O | 2.91 ± 0.03 |
| N[C@H]1OCC2=CO[C@@]21Br | 4.00 ± 0.03 |

* * *

# SC(Cl)C1=CC1

| product | barrier (eV) |
|---|---|
| Cl.S=CC1=CC1 | 1.62 ± 0.02 |
| C/C=C1\SC1Cl | 2.02 ± 0.02 |
| ClC1SC12CC2 | 2.28 ± 0.02 |
| SC1C/C1=C/Cl | 2.41 ± 0.09 |
| ClC=C1C=C1.S | 2.42 ± 0.09 |

* * *

# C/N=C(\Br)OC(=S)Br

| product | barrier (eV) |
|---|---|
| CN(C(=O)Br)C(=S)Br | 0.98 ± 0.02 |
| C/N=C(\Br)SC(=O)Br | 1.25 ± 0.02 |
| CN=C=O.S=C(Br)Br | 1.60 ± 0.02 |